Substituent effects on [R]C=C=O with methanethiol (addition), calculated (gas phase, no zero-point energy; relative to separate molecules; lowest routes found; from a machine-learned potential, ±0.02 eV)

R = bromo: CS.O=C=CBr → CSC(=O)CBr

barrier, reaction energy (eV)
- acetyl  1.44  -1.26
- cyclopropyl  1.51  -1.57
- 2-furyl  1.32  -1.49
- cyclobutyl  1.36  -1.56
- isopropyl  1.33  -1.60
- acetamido  1.08  -1.76
- methyl  1.31  -1.60
- oxiranyl  1.39  -1.56
- fluoro  0.82  -2.14
- H  1.42  -1.54
- methoxy  0.85  -1.99
- carboxy  1.47  -1.28
- vinyl  1.33  -1.40
- chloromethyl  1.29  -1.60
- 2-thienyl  1.41  -1.51
- bromo  1.07  -1.75
- aminomethyl  1.34  -1.62